Ring closure (ring of 6), calculated (gas phase, no zero-point energy; ±0.03 eV)

(barrier; eV)
C=C(C)C(C)=C=C=S → CC1=C(C)CSC#C1: 1.75
C[C@@]1(O)C=CSC[Si@]1(C)CN → C[C@@]1(O)[CH-][C@@H]2[NH2+]C[Si@@]1(C)CS2: 2.12
C=NC#CC(=O)OCC → CCOC1=C=C=NCO1: 2.31
C=C/C(N)=C(/N=C)C(=O)O → C=NC1=C(O)OCC=C1N: 1.23